Computed reactions, easiest found (gas phase, electronic energies; relative to separate molecules)

reactant: CS/C=C/F.O=C=CC1=NNN1
product: CS[C@H]1[C@H](F)C(=O)C=C2NNN21
reaction energy: -142 ± 4 kJ/mol
barrier: 101 ± 4 kJ/mol

reactant: CS/C=C/F.O=C=CC1=NNN1
product: CSC[C@H](F)[C@]1(C=C=O)N=NN1
reaction energy: -112 ± 4 kJ/mol
barrier: 139 ± 4 kJ/mol

reactant: CS/C=C/F.O=C=CC1=NNN1
product: CSCC(F)N1NN=C1C=C=O
reaction energy: -110 ± 4 kJ/mol
barrier: 143 ± 4 kJ/mol

reactant: CS/C=C/F.O=C=CC1=NNN1
product: CS[C@H](CF)[C@@]1(C=C=O)N=NN1
reaction energy: -112 ± 4 kJ/mol
barrier: 176 ± 9 kJ/mol

reactant: CS/C=C/F.O=C=CC1=NNN1
product: CSCC(F)N1N=C(C=C=O)N1
reaction energy: -124 ± 4 kJ/mol
barrier: 288 ± 4 kJ/mol